Calculated barriers (electronic energies, gas phase; relative to separate molecules; closed-shell steps only)

reactant: C=C(C)[C@@H](CC)[C@@H]1C[C@H]1N
product: CCC=C(C)C.NC1C=C1
barrier: 291 ± 3 kJ/mol

reactant: C=C(C)[C@@H](CC)[C@@H]1C[C@H]1N
product: CCC=C(C)C.NC1=CC1
barrier: 297 ± 3 kJ/mol

reactant: C=C(C)[C@@H](CC)[C@@H]1C[C@H]1N
product: C=C(C)[C@@H](CC)[C@@H]1[CH-][C@H]1[NH3+]
barrier: 301 ± 3 kJ/mol

reactant: C=C(C)[C@@H](CC)[C@@H]1C[C@H]1N
product: C=C(C)C(CC)/C(C)=C\N
barrier: 309 ± 9 kJ/mol

reactant: C=C(C)[C@@H](CC)[C@@H]1C[C@H]1N
product: CC[C@@H]1[C@H](C)C[C@@]2(N)C[C@@H]12
barrier: 439 ± 3 kJ/mol

reactant: C=C(C)[C@@H](CC)[C@@H]1C[C@H]1N
product: CC[C@H]1[C@@H]2C[C@H]2NC[C@@H]1C
barrier: 468 ± 3 kJ/mol


reactant: CC(O)OC#CC(C)(C)C
product: CC(C)(C)C=C=O.CC=O
barrier: 94 ± 2 kJ/mol

reactant: CC(O)OC#CC(C)(C)C
product: C=CO.CC(C)(C)C=C=O
barrier: 140 ± 2 kJ/mol


reactant: O=CCN(C=O)CCC(=O)O
product: O=CN(/C=C/O)CCC(=O)O
barrier: 291 ± 3 kJ/mol

reactant: O=CCN(C=O)CCC(=O)O
product: CCN(C=O)CC=O.O=C=O
barrier: 334 ± 3 kJ/mol

reactant: O=CCN(C=O)CCC(=O)O
product: C=CO.O=C=NCCC(=O)O
barrier: 350 ± 9 kJ/mol

reactant: O=CCN(C=O)CCC(=O)O
product: O=CCNCCC(=O)O.[C-]#[O+]
barrier: 362 ± 3 kJ/mol

reactant: O=CCN(C=O)CCC(=O)O
product: C=C=O.O=C(O)CC/N=C/O
barrier: 364 ± 3 kJ/mol

reactant: O=CCN(C=O)CCC(=O)O
product: C=C=O.O=C(O)CC/N=C\O
barrier: 391 ± 3 kJ/mol

reactant: O=CCN(C=O)CCC(=O)O
product: O=CCC(=O)NCCC(=O)O
barrier: 406 ± 3 kJ/mol


reactant: CO[C@@]1(F)C[C@H]2C[C@H]2S1
product: COC1=C[C@H]2C[C@H]2S1.F
barrier: 189 ± 3 kJ/mol

reactant: CO[C@@]1(F)C[C@H]2C[C@H]2S1
product: CO/C(F)=C/[C@H]1C[C@H]1S
barrier: 277 ± 3 kJ/mol

reactant: CO[C@@]1(F)C[C@H]2C[C@H]2S1
product: COC1(F)CC(C)=CS1
barrier: 280 ± 9 kJ/mol

reactant: CO[C@@]1(F)C[C@H]2C[C@H]2S1
product: C=C1CSC(F)(OC)C1
barrier: 288 ± 3 kJ/mol

reactant: CO[C@@]1(F)C[C@H]2C[C@H]2S1
product: COC1(F)CC=C(C)S1
barrier: 294 ± 9 kJ/mol


reactant: C=NCSCN.N=C1COO1
product: NCS/C=N/CC1(N)COO1
barrier: 165 ± 3 kJ/mol


reactant: NCN(C=O)CC(N)=O
product: C=N.NC(=O)C/N=C/O
barrier: 181 ± 3 kJ/mol

reactant: NCN(C=O)CC(N)=O
product: N=C(O)CN(C=O)CN
barrier: 201 ± 3 kJ/mol

reactant: NCN(C=O)CC(N)=O
product: NC1(O)CN(C=O)CN1
barrier: 224 ± 3 kJ/mol

reactant: NCN(C=O)CC(N)=O
product: C=N.NC(=O)CNC=O
barrier: 227 ± 3 kJ/mol

reactant: NCN(C=O)CC(N)=O
product: NCN(C=O)/C=C(\N)O
barrier: 255 ± 3 kJ/mol

reactant: NCN(C=O)CC(N)=O
product: NCN1CC(=O)NC1O
barrier: 273 ± 3 kJ/mol

reactant: NCN(C=O)CC(N)=O
product: CN(C=O)CN.N=C=O
barrier: 381 ± 3 kJ/mol


reactant: C/N=C1\SCCC(C)C1(C)C
product: C=CCCSC(NC)=C(C)C
barrier: 249 ± 3 kJ/mol

reactant: C/N=C1\SCCC(C)C1(C)C
product: C/N=C/C(C)(C)C(C)CC=S
barrier: 298 ± 3 kJ/mol

reactant: C/N=C1\SCCC(C)C1(C)C
product: C=NC(=S)C(C)(C)C(C)CC
barrier: 323 ± 3 kJ/mol

reactant: C/N=C1\SCCC(C)C1(C)C
product: C=CCCS/C(=N\C)C(C)C
barrier: 449 ± 3 kJ/mol


reactant: COC([O-])c1ccc(N)cc1
product: NC1=C[C@@H]2CO[C@@H](O)C2=C[CH-]1
barrier: 209 ± 4 kJ/mol

reactant: COC([O-])c1ccc(N)cc1
product: Nc1ccc(C=O)cc1.[CH2-]O
barrier: 304 ± 3 kJ/mol